Loss of ethanol, calculated barrier and reaction energy (gas phase, electronic energies; products apart; closed-shell steps only; machine-learned potential, ±0.5 kcal/mol)

barrier, reaction energy in kcal/mol
O=P(O)(O)CCO → CCO.O=P(=O)O: 69.7, 44.3
C=C1CC(OCC)CO1 → C=C1C=CCO1.CCO: 66.1, 12.7
CN[C@@H](CN)[C@@H](C)O → C/N=C\CN.CCO: 111.6, 26.9
CCON(C)C1CO1 → C=NC1CO1.CCO: 60.7, -16.9
CCOC(C)P → C=CP.CCO: 69.2, 16.8
CCOC(C)P → CC=P.CCO: 49.1, 14.1